Loss of acetaldehyde, calculated (gas phase, electronic energies; products apart; closed-shell steps only; machine-learned potential)

reaction energy, barrier in kcal/mol
CCC(C)(C)C(=O)CC(C)O | C=C(O)C(C)(C)CC.CC=O | +27.3 ± 0.4 | 42.6 ± 0.4
C=C=C=C(NO)OCC | C=CC#CNO.CC=O | +8.8 ± 0.6 | 53.2 ± 0.6
CC(O)C(=C=C=O)CO | CC=O.O=CC#CCO | +20.9 ± 0.4 | 51.7 ± 0.4
C=CONCC(=C=CC)C=O | CC=C=C(C=N)C=O.CC=O | -30.9 ± 0.8 | 31.2 ± 0.8
C[C@H](O)[C@H](NN)[C@@H](O)F | CC=O.NNCC(O)F | +14.8 ± 0.6 | 92.5 ± 0.6
C[C@H](O)[C@H](C)[SiH3] | CC=O.CC[SiH3] | +12.7 ± 0.4 | 85.3 ± 0.4
C=CCC[C@H](C)[C@H](C)O | C=CCCCC.CC=O | +13.4 ± 0.4 | 89.1 ± 0.4
CC(O)[SiH2]C(=O)CBr | CC=O.OC(=[SiH2])CBr | +43.1 ± 0.6 | 48.4 ± 0.6
CCO/C(=C/Br)C(N)(Cl)CC | CC=O.CCC(N)(Cl)/C=C\Br | +5.5 ± 0.8 | 103.8 ± 0.8